Calculated reaction path (gas phase, no zero-point energy; ±0.6 kcal/mol)

CNC(C)(O)CC=S → C=CS.CNC(C)=O

Reactant (Å):
C 0.490 2.279 -0.126
N -0.536 1.365 0.349
C -0.450 -0.001 -0.108
C -1.565 -0.790 0.560
O -0.647 0.048 -1.505
C 0.946 -0.638 0.194
C 1.005 -2.084 -0.156
S 1.296 -2.669 -1.639
H 0.504 2.249 -1.212
H 0.226 3.288 0.183
H 1.499 2.063 0.243
H -0.606 1.382 1.357
H -2.512 -0.304 0.338
H -1.594 -1.807 0.172
H -1.427 -0.832 1.642
H -0.182 -0.693 -1.911
H 1.149 -0.504 1.258
H 1.686 -0.090 -0.386
H 0.795 -2.785 0.650

Transition state (Å), 21.4 kcal/mol above it:
C 0.722 1.993 -0.750
N -0.251 1.399 0.148
C -0.719 0.141 -0.060
C -1.783 -0.339 0.879
O -0.833 -0.253 -1.306
C 0.972 -1.072 0.748
C 1.021 -2.074 -0.192
S 1.548 -1.838 -1.780
H 0.416 1.803 -1.774
H 0.747 3.065 -0.576
H 1.720 1.574 -0.606
H -0.180 1.667 1.115
H -2.728 0.118 0.583
H -1.874 -1.417 0.806
H -1.563 -0.061 1.908
H 0.030 -0.681 -1.676
H 0.634 -1.292 1.753
H 1.636 -0.228 0.625
H 0.563 -3.029 0.054

Product (Å), at -10.6 kcal/mol:
C 0.181 2.000 -1.146
N -0.699 1.405 -0.162
C -1.297 0.211 -0.366
C -2.199 -0.267 0.744
O -1.149 -0.429 -1.398
C 2.196 -1.521 1.420
C 1.477 -1.656 0.306
S 2.107 -1.311 -1.294
H -0.215 1.796 -2.138
H 0.216 3.074 -0.986
H 1.188 1.589 -1.085
H -0.792 1.838 0.737
H -3.229 -0.042 0.477
H -2.102 -1.346 0.834
H -1.975 0.200 1.702
H 0.911 -1.071 -1.850
H 1.786 -1.819 2.374
H 3.203 -1.129 1.402
H 0.468 -2.047 0.330

Bond lengths, start to saddle to product (Å; atoms in order): C3-C6 1.56, 2.23, 4.29; O5-H16 0.96, 1.03, 2.20; S8-H16 2.48, 1.91, 1.34


NC1=C=C([SiH3])NCC1 → N=C1C=C([SiH3])NCC1 ([1,3] hydrogen shift)

Reactant (Å):
N -2.749 0.126 0.289
C -1.415 -0.181 0.170
C -0.462 0.073 1.096
C 0.835 0.257 0.700
Si 2.247 -0.075 1.874
N 1.088 0.686 -0.581
C 0.064 0.500 -1.602
C -0.910 -0.609 -1.188
H -3.053 0.339 1.224
H -3.398 -0.430 -0.240
H 2.122 -1.444 2.407
H 2.257 0.887 2.989
H 3.527 0.051 1.137
H 2.021 0.915 -0.866
H -0.498 1.426 -1.752
H 0.560 0.243 -2.537
H -1.706 -0.687 -1.929
H -0.392 -1.566 -1.128

Transition state (Å), 27.7 kcal/mol above it:
N -2.651 -0.306 0.523
C -1.486 -0.208 -0.054
C -0.568 0.121 0.996
C 0.755 0.169 0.665
Si 2.045 0.301 2.008
N 1.188 0.016 -0.659
C 0.217 0.320 -1.699
C -1.068 -0.468 -1.461
H -2.026 -0.018 1.579
H -3.511 -0.536 0.039
H 2.360 -1.028 2.567
H 1.571 1.190 3.079
H 3.292 0.849 1.420
H 2.107 0.385 -0.842
H -0.032 1.390 -1.685
H 0.645 0.073 -2.668
H -1.832 -0.199 -2.189
H -0.868 -1.539 -1.555

Product (Å), at -41.9 kcal/mol:
N -2.885 -0.022 0.317
C -1.649 -0.098 -0.014
C -0.614 0.181 0.973
C 0.707 0.144 0.660
Si 1.999 0.285 2.002
N 1.133 -0.088 -0.640
C 0.167 0.186 -1.693
C -1.133 -0.530 -1.368
H -0.933 0.362 1.989
H -3.476 -0.264 -0.478
H 2.616 -1.030 2.255
H 1.356 0.790 3.225
H 3.064 1.209 1.555
H 2.067 0.224 -0.841
H -0.027 1.263 -1.766
H 0.573 -0.157 -2.642
H -1.881 -0.337 -2.135
H -0.946 -1.606 -1.336

Bond lengths, start to saddle to product (Å; atoms in order): N1-H9 1.01, 1.26, 2.60; C3-H9 2.61, 1.58, 1.08